Substituent effects on [R]C(O)CC(=O)CCF, computed (electronic energies, gas phase; lowest routes found; from a machine-learned potential, ±3 kJ/mol)

R = fluoromethyl: O=C(CCF)CC(O)CF → C=C(O)CCF.O=CCF

barrier, kJ/mol
O=C(CCF)CC(O)CF → C=C(O)CCF.O=CCF: 177
O=C(CCO)CCF → C=C(O)CCF.C=O: 169
N#CCC(O)CC(=O)CCF → C=C(O)CCF.N#CCC=O: 173
CSC(O)CC(=O)CCF → C=C(O)CCF.CSC=O: 171
COC(O)CC(=O)CCF → C=C(O)CCF.COC=O: 165